[1,3] shift of a group, calculated (gas phase, no zero-point energy; closed-shell steps only)

(barrier, reaction energy; kcal/mol)
C1=C2CCC(C2)O1 → O=C[C@@]12CC[C@@H]1C2: 22.6 ± 0.3, -33.1 ± 0.3
C[BH2-][N+]#CC(C)(C)C → BN=C(C)C(C)(C)C: 62.8 ± 0.6, -15.3 ± 0.6
CC1=C(SC(=O)F)CC1C → C[C@@H]1CC(=S)[C@@]1(C)C(=O)F: 56.5 ± 0.7, -3.1 ± 0.7
BC/C=C(\C)O/C(C)=C/C → BC/C=C(\C)C(C)C(C)=O: 72.3 ± 0.7, -19.6 ± 0.7
CCC(=C=C=O)CC → C=C(CC)C(C)=C=O: 92.1 ± 0.4, -13.5 ± 0.3
C=C(N)N1C(=C)C1F → C=C1CC(N)=NC1F: 54.2 ± 0.6, -51.7 ± 0.6
C=CSSCC → CCSCC=S: 53.7 ± 2.0, +5.6 ± 0.4
CCC(=C=C=O)CC → CCC#CC(=O)CC: 91.8 ± 0.4, -3.0 ± 0.3
CC/N=C(\C)NS → CCN(S)C(C)=N: 43.6 ± 0.5, -2.5 ± 0.5
BC(CN)(N=O)[SiH2]OC → BO/N=C(/CN)[SiH2]OC: 9.4 ± 0.6, -40.7 ± 0.6